Calculated relative energies of isomers, kJ/mol (gas phase, no zero-point energy; best shapes found)

| isomer | energy |
|---|---|
| CNC(=S)C(=O)S | 0 |
| CNC(=S)C(O)=S | 1 ± 2 |
| C/N=C(/S)C(O)=S | 97 ± 2 |
| C/N=C1\SC1(O)S | 167 ± 2 |

| isomer | energy |
|---|---|
| CC(=N)/C(C)=C(/N)C=O | 0 |
| C/C(N)=C(\C)C(N)=C=O | 66 ± 3 |
| CC(=N)[C@]1(C)C(=O)[C@H]1N | 121 ± 3 |
| C=C(C(C)=[NH2+])/C(N)=C/[O-] | 138 ± 9 |

| isomer | energy |
|---|---|
| F[C@H]1N=N[C@@H]2C=CC[C@H]12 | 0 |
| F[C@]12N=N[C@@H]3C[C@H]1C[C@@H]32 | 59 ± 3 |
| FC1=NN2[C@H]3[C@@H]1CC[C@H]32 | 60 ± 3 |

| isomer | energy |
|---|---|
| C/C=C1/O[C@H](F)C[C@H]1O | 0 |
| C/C=C(\C=O)OC(C)F | 30 ± 3 |
| C=C/C(=C\O)OC(C)F | 70 ± 3 |

| isomer | energy |
|---|---|
| C=C(C)C(=C)BF | 0 |
| BC(=C)/C(C)=C\F | 231 ± 2 |
| BC1=C(C)C(F)C1 | 242 ± 2 |
| C/C(=C/F)C1BC1 | 279 ± 2 |
| C/C(CF)=C1/BC1 | 302 ± 2 |
| B/C(C)=C1/CC1F | 315 ± 2 |
| C=C1BC1(C)CF | 320 ± 2 |

| isomer | energy |
|---|---|
| CCC(CSC)SN=O | 0 |
| CCCC(S)(N=O)SC | 10 ± 3 |
| CCC(S)(CSC)N=O | 17 ± 3 |
| CCC1(CSC)SN1O | 29 ± 3 |
| CCC([S-])(CSC)[NH+]=O | 68 ± 3 |
| CCC(S)(/C=[S+]/C)N[O-] | 137 ± 9 |